Calculated relative energies of isomers, kcal/mol (gas phase, no zero-point energy; best shapes found; machine-learned potential, ±0.6 kcal/mol)

CN(C)C1=NC(=O)CC1 < C=CC1N=C(O)CN1C ≈ C=CC(N=C=O)N(C)C
0, 27, 27

CC1=CPC(C)(C)N1 < C=C(C)P/C=C(/C)N < CC(C)=[NH+][C-](C)C=P < CC(=N)C=[PH]=C(C)C
0, 14, 38, 45

CC1=CC(N=C=O)CCO1 < C=CC1=NC(=O)OC(C)C1 ≈ C=CC(CC(C)=O)N=C=O
0, 3, 3

C=C1OC(C)/C1=N\CC < CC#CN(CC)CC=O < C=COC(C)=C=NCC
0, 14, 17

COCC1=NC(=O)CC1 < C=CC1COCN1C=O < C=CC(COC)N=C=O < C=C/C(COC)=N\[C]O
0, 8, 11, 61

CC1=CC(N=C=O)=CC1 < C=CC(C#CC)N=C=O < C=C=C1[C@H](C)[C@@H]1N=C=O < C=C=C1[C@H](C)[C@H]1N=C=O < CC#C/C=C/COC#N < C=CC=C=C(C)OC#N
0, 40, 54, 55, 60, 61